Loss of bromomethane: 4 computed examples (electronic energies, gas phase; relative to the pair in contact; products in contact; closed-shell steps only; machine-learned potential, ±0.5 kcal/mol)

barrier, reaction energy in kcal/mol
- NC(=O)CBr.[Cl-] → CBr.N=C=O.[Cl-]: 78, 8
- NCCBr.[F-] → C=N.CBr.[F-]: 54, 21
- O=C(O)CBr.[Cl-] → CBr.O=C=O.[Cl-]: 39, -11
- BrCC1CCC1.[F-] → C1=CCC1.CBr.[F-]: 63, 24